Isomers by computed energy, kcal/mol (gas phase, electronic energies; best shapes found; machine-learned potential)

| isomer | energy |
|---|---|
| CCC/C=C1\CC(=O)OC1=O | 0.0 |
| C=C[C@H](C)[C@H]1CC(=O)OC1=O | 3.3 ± 0.4 |
| O=C1CC(C2CCC2)C(=O)O1 | 7.6 ± 0.4 |
| O=C1OC(O)=CC1C1CCC1 | 29.1 ± 0.4 |

| isomer | energy |
|---|---|
| C=C/C=N/NC | 0.0 |
| C=C/C=N\NC | 2.6 ± 0.4 |
| CNN1C=CC1 | 26.8 ± 0.4 |

| isomer | energy |
|---|---|
| CC=C=CC=O | 0.0 |
| C=CC1=CCO1 | 12.9 ± 0.3 |
| C/C=C1/C=CO1 | 15.2 ± 0.3 |

| isomer | energy |
|---|---|
| FC1=CC(=S)C(F)=C1 | 0.0 |
| FC1=CC=C(F)C1=S | 4.8 ± 0.6 |
| FC(F)=CC=C=C=S | 24.8 ± 0.6 |
| C#C/C=C(/F)[C]SF | 58.0 ± 0.6 |
| F[C@@]12C(=S)[C@@]3(F)[C@@H]1[C@@H]23 | 67.8 ± 0.6 |
| FC(=C=S)C1C=C1F | 67.9 ± 0.6 |
| FC#CSC1C=C1F | 91.6 ± 0.6 |

| isomer | energy |
|---|---|
| CCCSCC(N)N | 0.0 |
| CCCSC(N)CN | 2.8 ± 0.6 |
| CCCNC(N)CS | 4.7 ± 0.6 |

| isomer | energy |
|---|---|
| C/C=C/C(=O)CC | 0.0 |
| C=CC(=O)CCC | 3.7 ± 0.3 |
| CC/C=C(/C)C=O | 5.0 ± 0.3 |
| C=C/C(O)=C\CC | 13.5 ± 0.3 |
| C/C=C\C(O)=C/C | 14.0 ± 0.3 |
| CC[C@H]1C(=O)[C@@H]1C | 26.8 ± 0.3 |